Computed reactions, easiest found (electronic energies, gas phase; reactants and products apart; ±3 kJ/mol)

reactant: COC(=O)C#N.FB(F)F
product: COC(=O)/C(F)=N/B(F)F
reaction energy: 48 kJ/mol
barrier: 157 kJ/mol

reactant: COC(=O)C#N.FB(F)F
product: CF.N#CC(=O)OB(F)F
reaction energy: 79 kJ/mol
barrier: 245 kJ/mol

reactant: COC(=O)C#N.FB(F)F
product: CO/C(=N/B(F)F)C(=O)F
reaction energy: 35 kJ/mol
barrier: 280 kJ/mol

reactant: COC(=O)C#N.FB(F)F
product: COC1(OB(F)F)N=C1F
reaction energy: 209 kJ/mol
barrier: 284 kJ/mol

reactant: COC(=O)C#N.FB(F)F
product: O=C1OC/C1=[NH+]/[B-](F)(F)F
reaction energy: 7 kJ/mol
barrier: 390 kJ/mol